Computed reactions, easiest found (electronic energies, gas phase; reactants and products apart; closed-shell steps only; ±0.7 kcal/mol)

**CSOCS[C@]1(Br)C[C@@H]1C**

| product | reaction energy (kcal/mol) | barrier (kcal/mol) |
|---|---|---|
| Br.CSOCSC1=CC1C | 41.4 | 53.2 |
| Br.CSOCSC1=C(C)C1 | 38.3 | 53.2 |
| C=S.C[C@H]1C[C@@]1(Br)SCO | 11.9 | 58.2 |
| C/C=C/C(Br)SCOSC | -5.1 | 68.8 |

**C=C=CC(=O)P.CB(O)CSN**

| product | reaction energy (kcal/mol) | barrier (kcal/mol) |
|---|---|---|
| C=C=C.CB(O)CSNC(=O)P | -6.3 | 64.9 |